Computed reactions and their energies (gas phase, electronic energies; relative to separate molecules; products apart, ions in contact; closed-shell steps only; ±0.5 kcal/mol)

reaction, reaction energy (kcal/mol)
C#CCCN >> C=C=C.C=N  23
C#CCCN >> C#CC=C.N  14
C#CCCN >> C=C=CCN  0
C#CCCN >> C=C1CCN1  -7
C#CCCN >> C#C/C=C\N.[H][H]  26
C#CCCN >> C#CC.C=N  21
C#CCCN >> C#CCC=N.[H][H]  31
CCC(N)([SiH3])C(=O)NN >> CCC(N)([SiH3])/C(O)=N\N  14
CCC(N)([SiH3])C(=O)NN >> CCC(N)[SiH2]O[C]NN  18
CCC(N)([SiH3])C(=O)NN >> CC/C(N)=C(/[O-])N=[NH2+].[SiH4]  35
CCC(N)([SiH3])C(=O)NN >> CCC(=N)[SiH3].NNC=O  26
C[C@H](N)[C@@]12[CH-][S+]1O2.OC1=C(S)C1 >> C[C@H](N)[C@]1([C@]2(O)CC2=S)CSO1  -43
CC(C)(O)[N+](=O)O >> CC(C)=[OH+].O=NO  -6
CC(C)(O)[N+](=O)O >> CC1(C)O[N+]1=O.O  36
C#CCNC(C)=O >> C#CC/N=C(\C)O  13
C#CCNC(C)=O >> C=C=COC(C)=N  17
C#CCNC(C)=O >> C#CCNC(=C)O  26
C#CCNC(C)=O >> C#CCOC(C)=N  17
C#CCNC(C)=O >> C=C=CNC(C)=O  -3
C#CCNC(C)=O >> C=C1CN1C(C)=O  11
C#CCNC(C)=O >> CC(=O)/C=C1/CN1  14
C#CCNC(C)=O >> C=C1CNC(=O)C1  -31
C#CCNC(C)=O >> C.C#CCN=C=O  17
C#CCNC(C)=O >> CC1(O)C=C=CN1  44
CC#CCCl >> C=C=C(C)Cl  0
CC#CCCl >> C=C=C=C.Cl  27
CC#CCCl >> ClCC1=CC1  21
CC#CCCl >> C=C=C=CCl.[H][H]  46